Computed reactions, easiest found (electronic energies, gas phase; machine-learned potential, ±0.5 kcal/mol)

From CC[C@@H]1[C@H]2O[C@@]12Br
- CC/C=C\C(=O)Br: activation energy 16 kcal/mol; reaction energy -69 kcal/mol
- CC/C=C(/Br)C=O: activation energy 20 kcal/mol; reaction energy -57 kcal/mol
- CC/C=C/C(=O)Br: activation energy 35 kcal/mol; reaction energy -71 kcal/mol